Lowest calculated barriers found (gas phase, electronic energies; reactants and products apart; closed-shell steps only)

# B.CC(=O)C[Si](C)(C)Cl

| product | barrier (kJ/mol) | reaction energy (kJ/mol) | kind |
|---|---|---|---|
| BC.CC(=O)C[SiH](C)Cl | 51 ± 3 | 1 ± 3 |  |
| BC[Si](C)(Cl)CC(C)=O.[H][H] | 77 ± 3 | -6 ± 3 |  |

# CCC1([SiH3])C=CNC1

| product | barrier (kJ/mol) | reaction energy (kJ/mol) | kind |
|---|---|---|---|
| CC/C(=C/C=N)C[SiH3] | 240 ± 2 | 5 ± 2 |  |
| CCC1([SiH3])[CH-][NH+]=CC1 | 251 ± 2 | 125 ± 2 | hydrogen shift |
| CC[C@]12CNC[C@H]1[SiH2]2 | 259 ± 2 | 42 ± 2 |  |
| C=C.[SiH3]C1=CCNC1 | 261 ± 3 | 113 ± 2 | loss of ethylene |
| C=[NH+][CH-]/C=C(\[SiH3])CC | 280 ± 9 | 150 ± 2 | ring opening |
| CC/C([SiH3])=C\C=N/C | 439 ± 2 | 51 ± 2 |  |

# C=C(O)C1NN1.CC(=O)c1nnc[nH]1

| product | barrier (kJ/mol) | reaction energy (kJ/mol) | kind |
|---|---|---|---|
| CC(=O)C1(CC(=O)C2NN2)NC=NN1 | 125 ± 4 | 4 ± 4 | addition |